Calculated reaction energies (gas phase, no zero-point energy; reactants and products apart; closed-shell steps only; machine-learned potential, ±0.7 kcal/mol)

C1C[O:2][C@@H:3]2/C(=N\[NH2:1])[C@H]12>>C(C[OH:2])C1C(N=[NH:1])=[CH:3]1
broken N1-H4, O2-C3; formed O2-H4
ΔE 27.1 kcal/mol

CC[C@H](Br)[N:1](C)[C@@H:2](C)[OH:3]>>CCC(Br)[NH:1]C.C[CH:2]=[O:3]
broken N1-C2, O3-H4; formed N1-H4
ΔE 15.6 kcal/mol

C[C@@H](O)N(C)[C@H:3]([CH2:2][CH3:1])[Br:4]>>C[C@@H](O)N(C)[C@H:3]([CH3:1])[CH2:2][Br:4]
broken C1-C2, C3-Br4; formed C1-C3, C2-Br4
ΔE 12.1 kcal/mol

CC[C@H](Br)[N:1](C)[C@H:2](O)[CH3:3]>>CCC(Br)[NH:1]C.O[CH:2]=[CH2:3]
broken N1-C2, C3-H4; formed N1-H4
ΔE 24.9 kcal/mol

CC[C@H](Br)N(C)[C@@H:1]([CH3:2])[OH:3]>>CCC(Br)N(C)[CH:1]=[O:3].[CH4:2]
broken C1-C2, O3-H4; formed C2-H4
ΔE 1.6 kcal/mol

C1=NO[CH2:2]N=[CH:1]1.NC(N)(S)[C:4]#[CH:3]>>NC(N)(S)/[CH:4]=[CH:3]/[CH:1]1C=NO[CH:2]=N1
broken C2-H5; formed C1-C3, H5-C4
ΔE -47.0 kcal/mol

C1=NO[CH2:2]N=[CH:1]1.NC(N)(S)[C:4]#[CH:3]>>NC(N)(S)[C:4]([CH:1]1C=NO[CH:2]=N1)=[CH2:3]
broken C2-H5; formed C1-C4, H5-C3
ΔE -47.4 kcal/mol

C1=[N:1]CO[N:2]=C1.NC(N)(S)[C:4]#[CH:3]>>NC(N)(S)[C:4]1=[CH:3][N:1]2C=C[N:2]1OC2
formed N1-C3, N2-C4
ΔE -19.0 kcal/mol

C[BH-:2](C)N(CCC#N)[C:1]#[NH+]>>C[B:2](C)N(CCC#N)[CH:1]=N
broken B2-H3; formed C1-H3
ΔE -45.7 kcal/mol

C[BH-](C)[N:2](C#[NH+:3])[CH2:1][CH2:4]C#N>>C[BH-](C)[N:2]=C=[NH2+:3].N#C[CH:4]=[CH2:1]
broken C1-N2, C4-H5; formed N3-H5
ΔE 18.5 kcal/mol

C[BH-](C)[N:2](C#[NH+])[CH2:1][CH2:3]C#N>>C[BH-](C)[NH:2]C#[NH+].N#C[CH:3]=[CH2:1]
broken C1-N2, C3-H4; formed N2-H4
ΔE 22.8 kcal/mol

C[BH-](C)N([CH2:1]C[C:3]#[N:4])[C:2]#[NH+]>>C[BH-](C)[N+]1=[CH:1]C[CH:3]=[N:4][C:2]1=N
broken C1-H5; formed C2-N4, C3-H5
ΔE -1.0 kcal/mol